Calculated reaction energies (gas phase, electronic energies; reactants and products apart; ±0.03 eV)

CC(N1[C@H](O)[C@H:3]([CH2:4][OH:5])[BH:2]1)=[S:1]>>CC1=[N+](C(O)[CH:3]=[CH2:4])[BH-:2]([OH:5])[S:1]1
broken B2-C3, C4-O5; formed S1-B2, B2-O5
ΔE -1.43 eV

CC(=S)[N:1]1B[C@@H](CO)[C@H:2]1O>>CC(=S)/[N:1]=[BH-]\C(CO)[CH:2]=[OH+]
broken N1-C2
ΔE +0.68 eV

CC(=S)[N:1]1[BH:2][C@@H](CO)[C@H:3]1[OH:4]>>CC(=S)/[N:1]=[CH:3]/C(CO)[BH:2][OH:4]
broken N1-B2, C3-O4; formed B2-O4
ΔE -0.44 eV

CC(=S)[N:1]1B[C@@H](CO)[C@H:2]1[OH:3]>>CC(=S)[NH:1]BC(CO)[CH:2]=[O:3]
broken N1-C2, O3-H4; formed N1-H4
ΔE -0.59 eV

CC(=S)N1[BH:1][C@@H](CO)[C@H:2]1O>>CC(=S)[N+]1=[C:2](O)C(CO)[BH2-:1]1
broken C2-H3; formed B1-H3
ΔE +0.34 eV

CC(=S)N1B[C@@H:1]([CH2:2][OH:3])[C@H]1O>>CC(=S)N1B[C:1](=[CH2:2])C1O.[OH2:3]
broken C1-H4, C2-O3; formed O3-H4
ΔE +0.45 eV

CC[SiH2:3][SiH3].CO/[CH:1]=[C:2](\C)O>>CC[Si@@H:3]([SiH3])[C@:2](C)(O)[CH2:1]OC
broken Si3-H4; formed C1-H4, C2-Si3
ΔE -1.16 eV

CC[SiH2:3][SiH3].CO/[CH:1]=[C:2](\C)O>>CC[Si@H:3]([SiH3])[C@H:1](OC)[C@@H:2](C)O
broken Si3-H4; formed C1-Si3, C2-H4
ΔE -1.15 eV

CC[SiH2][SiH3:3].CO/[CH:1]=[C:2](\C)O>>CC[SiH2][SiH2:3][C@@H:1](OC)[C@H:2](C)O
broken Si3-H4; formed C1-Si3, C2-H4
ΔE -1.11 eV